Computed reactions, easiest found (gas phase, electronic energies; reactants and products apart; from a machine-learned potential)

{"reactant": "C#COC(C)=O.C=CC(=C)C", "reactions_kcal_mol": [{"product": "C#COC1(C)CC(C)=CCO1", "barrier": 31, "reaction_energy": -16, "error": 1, "type": "[4+2] cycloaddition"}, {"product": "C#COC(=C)OC(C)(C)C=C", "barrier": 43, "reaction_energy": 13, "error": 1, "type": "addition"}, {"product": "C#COC(C)(O)CC(C)=C=C", "barrier": 45, "reaction_energy": 8, "error": 1, "type": "addition"}, {"product": "C#COC(C)OCC(=C)C=C", "barrier": 56, "reaction_energy": 9, "error": 1, "type": "addition"}]}

{"reactant": "C#Cc1ccncc1.CS", "reactions_kcal_mol": [{"product": "C=C(SC)c1ccncc1", "barrier": 43, "reaction_energy": -38, "error": 2, "type": "addition"}, {"product": "CSC=C=C1C=CN=CC1", "barrier": 45, "reaction_energy": 4, "error": 1, "type": "addition"}, {"product": "C#CC1=CCN=CC1CS", "barrier": 70, "reaction_energy": 9, "error": 1, "type": "addition"}, {"product": "C#CC1=CC(CS)N=CC1", "barrier": 70, "reaction_energy": 6, "error": 1, "type": "addition"}]}

{"reactant": "C#CS(C)=O.CS", "reactions_kcal_mol": [{"product": "CS/C=[C-]\\[S+](C)O", "barrier": 13, "reaction_energy": -9, "error": 1, "type": "addition"}, {"product": "C[S+](O)/[C-]=C\\CS", "barrier": 51, "reaction_energy": -7, "error": 1, "type": "addition"}]}

{"reactant": "C#CC1CCC1.CS", "reactions_kcal_mol": [{"product": "C=C(SC)C1CCC1", "barrier": 48, "reaction_energy": -38, "error": 1, "type": "addition"}, {"product": "C#CC(CCC)SC", "barrier": 58, "reaction_energy": -27, "error": 2}]}

{"reactant": "C#CCC=C.CS", "reactions_kcal_mol": [{"product": "C#CCCCSC", "barrier": 48, "reaction_energy": -24, "error": 1, "type": "addition"}, {"product": "C=CCC(=C)SC", "barrier": 52, "reaction_energy": -36, "error": 1, "type": "addition"}, {"product": "C=CC/C=C/SC", "barrier": 53, "reaction_energy": -37, "error": 1, "type": "addition"}, {"product": "CSC[C@]12C[C@H]1C2", "barrier": 55, "reaction_energy": -13, "error": 2}]}

{"reactant": "C#CCO.CS", "reactions_kcal_mol": [{"product": "C=C(CO)SC", "barrier": 47, "reaction_energy": -39, "error": 1, "type": "addition"}, {"product": "C=C(CO)CS", "barrier": 70, "reaction_energy": -40, "error": 2, "type": "addition"}]}

{"reactant": "C#CS.CS", "reactions_kcal_mol": [{"product": "CSC[C]S", "barrier": 39, "reaction_energy": 6, "error": 1, "type": "addition"}, {"product": "C=C(S)SC", "barrier": 48, "reaction_energy": -40, "error": 2, "type": "addition"}, {"product": "C#CSC.S", "barrier": 69, "reaction_energy": -4, "error": 2}]}

{"reactant": "C#CC1CO1.CS", "reactions_kcal_mol": [{"product": "CSC=C=CCO", "barrier": 29, "reaction_energy": -38, "error": 1}, {"product": "CS/C=C/C1CO1", "barrier": 51, "reaction_energy": -39, "error": 1, "type": "addition"}, {"product": "C=C(SC)C1CO1", "barrier": 51, "reaction_energy": -39, "error": 1, "type": "addition"}, {"product": "C#CC(O)CSC", "barrier": 54, "reaction_energy": -37, "error": 1}]}